Computed reactions, easiest found (gas phase, electronic energies; relative to separate molecules; products apart, ions in contact; closed-shell steps only; from a machine-learned potential)

CCC(O)OCNC

| product | barrier (kJ/mol) | reaction energy (kJ/mol) |
|---|---|---|
| CCC=O.CNCO | 207 ± 2 | +58 ± 2 |
| C/C=C/OCNC.O | 293 ± 2 | +76 ± 2 |
| C=N.CCC(O)OC | 361 ± 2 | +89 ± 2 |
| CC.CNCOC=O | 379 ± 2 | -1 ± 2 |

* * *

C=N[C@]1(C)[C@H](C)C[C@@]1(N)CC

| product | barrier (kJ/mol) | reaction energy (kJ/mol) |
|---|---|---|
| C/C=C(\N)CC(C)/C(C)=N/C | 197 ± 3 | -32 ± 3 |
| C=NC(=C)C(N)(CC)CCC | 252 ± 9 | -3 ± 3 |
| C=N[C@@]1(C)C(=N)C[C@H]1C.CC | 446 ± 3 | +76 ± 3 |

* * *

CSN[C@H]1O[C@@H]2CNC[C@H]1C2

| product | barrier (kJ/mol) | reaction energy (kJ/mol) |
|---|---|---|
| CS/N=C/[C@H]1CNC[C@@H](O)C1 | 219 ± 3 | +21 ± 3 |
| CSN[C@@H](O)[C@@H]1CC=CNC1 | 308 ± 3 | +19 ± 3 |
| CSN[C@@H](O)[C@@H]1C=CCNC1 | 376 ± 3 | +38 ± 3 |
| CS/N=C/OC1CCCNC1 | 427 ± 3 | +19 ± 3 |
| C=NC[C@@H]1CC[C@@H](NSC)O1 | 474 ± 4 | +59 ± 3 |

* * *

C=NNCN.CC(N)(O)P

| product | barrier (kJ/mol) | reaction energy (kJ/mol) |
|---|---|---|
| CC(N)(P)OCNNCN | 205 ± 3 | -31 ± 3 |

* * *

C=CC(N)/C(S)=C(Cl)\N=C/C

| product | barrier (kJ/mol) | reaction energy (kJ/mol) |
|---|---|---|
| C/C=N\C(Cl)=C(\S)C(C)C=N | 133 ± 3 | -28 ± 3 |
| C=C/N=C(/Cl)[C@H](S)[C@H](N)C=C | 186 ± 3 | +7 ± 3 |

* * *

C=C(C)N(C)CCC=N

| product | barrier (kJ/mol) | reaction energy (kJ/mol) |
|---|---|---|
| C=CC=N.CN=C(C)C | 229 ± 3 | +52 ± 3 |
| CC1CC(=N)CCN1C | 244 ± 3 | -88 ± 3 |
| C=C1CNCCCN1C | 254 ± 3 | -20 ± 3 |
| C=CN(C)C(=C)C.C=N | 334 ± 3 | +98 ± 3 |
| C#N.C=C(C)N(C)CC | 427 ± 3 | +34 ± 3 |

* * *

C=CN/C(C)=N/C(C)N

| product | barrier (kJ/mol) | reaction energy (kJ/mol) |
|---|---|---|
| C#C.CC(=N)NC(C)N | 268 ± 3 | +144 ± 3 |
| C/C=N/C(C)=N/C(C)N | 286 ± 3 | -1 ± 3 |
| C.C=CN=C=NC(C)N | 394 ± 3 | +88 ± 3 |

* * *

CC[C@H]1C[C@](C)(CC)O1

| product | barrier (kJ/mol) | reaction energy (kJ/mol) |
|---|---|---|
| C/C=C/CC(C)(O)CC | 269 ± 2 | -25 ± 2 |
| CC/C=C/C(C)(O)CC | 421 ± 2 | -16 ± 2 |

* * *

C=CNOC(=O)OCC

| product | barrier (kJ/mol) | reaction energy (kJ/mol) |
|---|---|---|
| CCOC(=O)OCC=N | 135 ± 3 | -150 ± 3 |
| C=C=N.CCOC(=O)O | 214 ± 3 | -81 ± 3 |
| C=C.C=CNOC(=O)O | 218 ± 3 | +83 ± 3 |
| C/C=N/OC(=O)OCC | 247 ± 3 | -46 ± 3 |

* * *

C[C@H]1C[C@@H]1/C=C1/C=CC=[O+]1

| product | barrier (kJ/mol) | reaction energy (kJ/mol) |
|---|---|---|
| C[C@H]1CC=C[C@@]12C=CC=[O+]2 | 133 ± 2 | -30 ± 2 |

* * *

CN1[C@H](C(N)=S)C[Si@H]1C

| product | barrier (kJ/mol) | reaction energy (kJ/mol) |
|---|---|---|
| C=N[SiH](C)C/C=C(\N)S | 220 ± 3 | +58 ± 3 |
| C=N[SiH](C)CCC(N)=S | 251 ± 9 | +3 ± 3 |

* * *

CCC[NH2+]COC

| product | barrier (kJ/mol) | reaction energy (kJ/mol) |
|---|---|---|
| C=[NH+]CCC.CO | 147 ± 2 | +37 ± 2 |
| C=[NH+]COC.CC | 348 ± 2 | +123 ± 2 |
| C.CCC[NH2+]C=O | 377 ± 2 | +33 ± 2 |